Calculated reactions, lowest barriers found (gas phase, electronic energies; products apart; from a machine-learned potential)

**C=C(Cl)/C(N)=N/C(C)NO**

| product | barrier (eV) | reaction energy (eV) | kind |
|---|---|---|---|
| C=C(Cl)/C(N)=N/C(C)[NH2+][O-] | 1.21 ± 0.03 | 0.55 ± 0.03 |  |
| C=C(Cl)/C(N)=N/C(C)=N.O | 2.64 ± 0.03 | -1.64 ± 0.03 | loss of water |

* * *

**C[C@H]1O[C@]23C[C@]12N=N3**

| product | barrier (eV) | reaction energy (eV) | kind |
|---|---|---|---|
| C/C=C1\CC(=O)N=N1 | 0.68 ± 0.02 | -4.17 ± 0.02 |  |
| C[C@H]1O[C@@]12C[C]N=N2 | 0.98 ± 0.02 | 0.00 ± 0.09 |  |
| C[C@H]1OC2=C[C@@H]1N=N2 | 2.43 ± 0.02 | 0.39 ± 0.09 |  |
| C[C@H]1O[C@H]2C=C1N=N2 | 2.55 ± 0.02 | 0.10 ± 0.09 |  |
| CC(=O)C(=N)CC#N | 2.58 ± 0.02 | -5.05 ± 0.02 |  |

* * *

**O=C1CCC(S)O1**

| product | barrier (eV) | reaction energy (eV) | kind |
|---|---|---|---|
| O=C(O)CCC=S | 2.07 ± 0.02 | 0.28 ± 0.02 |  |
| O=CCCC(=O)S | 2.14 ± 0.02 | 0.46 ± 0.02 |  |
| O=C1CC=CO1.S | 2.92 ± 0.02 | 0.92 ± 0.02 | loss of hydrogen sulfide |
| O=C(O)C/C=C/S | 3.07 ± 0.02 | 0.34 ± 0.02 |  |
| CCC(=O)OC=S | 3.61 ± 0.02 | 0.54 ± 0.02 |  |

* * *

**NC(CBr)N=O**

| product | barrier (eV) | reaction energy (eV) | kind |
|---|---|---|---|
| C=CN.O=NBr | 1.34 ± 0.02 | 0.64 ± 0.02 |  |
| N/C=[N+](/[O-])CBr | 2.12 ± 0.02 | 0.03 ± 0.02 | [1,2] shift of a group |
| N/C(CBr)=N/O | 2.65 ± 0.02 | -0.95 ± 0.02 | [1,3] hydrogen shift |
| ON1NC1CBr | 2.66 ± 0.02 | 0.87 ± 0.02 |  |

* * *

**C=C/C(C)=N/C(=C)F**

| product | barrier (eV) | reaction energy (eV) | kind |
|---|---|---|---|
| C=CC(=C)/N=C(\C)F | 1.59 ± 0.02 | -0.30 ± 0.02 | [1,5] hydrogen shift |

* * *

**C#C[C@H]1[C@H]2NCO[C@]1(C)C2=C**

| product | barrier (eV) | reaction energy (eV) | kind |
|---|---|---|---|
| C=C=CC1(C)OCN=CC1=C | 1.56 ± 0.03 | -0.75 ± 0.03 |  |
| C#C[C@@H]1C(C)=C(C)[C@@H]1NC=O | 1.98 ± 0.03 | -1.05 ± 0.03 |  |
| C=C=CC1NCOC(=C)C1=C | 2.33 ± 0.04 | -0.43 ± 0.03 |  |
| C#C[C@@H]1C(=C)C(=C)[C@@H]1NCO | 3.28 ± 0.03 | 0.38 ± 0.03 |  |
| C=C1[C@H]2[C@@H]3C(=C)[C@@]2(C)OCN13 | 3.35 ± 0.03 | -0.10 ± 0.03 |  |

* * *

**CC(CP)OC(=N)C(C)C**

| product | barrier (eV) | reaction energy (eV) | kind |
|---|---|---|---|
| C/C=C/P.CC(C)C(N)=O | 2.37 ± 0.03 | 0.25 ± 0.03 |  |
| C=CCP.CC(C)C(N)=O | 2.37 ± 0.03 | 0.30 ± 0.03 |  |
| CC(C)[C@]1(N)O[C@H](C)CP1 | 2.73 ± 0.03 | -0.27 ± 0.03 |  |
| CC(C)C#N.CC(O)CP | 2.82 ± 0.03 | 0.52 ± 0.03 |  |
| C=CCP.CC(C)C(=N)O | 2.93 ± 0.03 | 0.79 ± 0.03 |  |
| CC(CP)OC#N.CCC | 4.60 ± 0.03 | 1.22 ± 0.03 |  |

* * *

**CCC(C=S)(CN)C(C)=O**

| product | barrier (eV) | reaction energy (eV) | kind |
|---|---|---|---|
| C=N.CC/C(C=S)=C(\C)O | 1.46 ± 0.03 | 0.78 ± 0.03 |  |
| C=C1O[C@H](S)[C@@]1(CC)CN | 2.59 ± 0.03 | 0.76 ± 0.03 |  |
| CC=O.CCC(=C=S)CN | 2.80 ± 0.03 | 1.22 ± 0.03 | loss of acetaldehyde |
| C/C=C(/C=S)CN.CC=O | 2.88 ± 0.03 | 0.96 ± 0.03 | loss of acetaldehyde |
| CCC1(C(C)=O)CNSC1 | 2.94 ± 0.03 | -0.29 ± 0.03 |  |
| C=C(O)C(C=S)(CC)CN | 3.09 ± 0.03 | 0.56 ± 0.03 | [1,3] hydrogen shift |
| C.CCC1(C=S)CNC1=O | 3.89 ± 0.03 | 0.32 ± 0.03 | loss of methane |